Isomers, calculated energies in kJ/mol (gas phase, no zero-point energy; best shapes found; from a machine-learned potential)

O=NOC(Br)CO < O=[N+]([O-])C(Br)CO < [O-]/[N+](O)=C(/Br)CO < [O-]/[N+](O)=C(\Br)CO
0, 3 ± 2, 59 ± 2, 68 ± 2

CC1CN=CC=C1O < CC1=C(O)C=CNC1 < C[C@@H]1C=NC=C[C@@H]1O < C[C@@H]1C=NC=C[C@H]1O < CN1C=CC(O)=CC1 < CCC/N=C\C=C=O
0, 15 ± 2, 27 ± 2, 28 ± 2, 40 ± 2, 65 ± 2

C=C(Cl)/N=[NH+]\[S-] < ClC12CN1NS2 < ClC1=[S+]N[N-]C1 < N=S1N2CC21Cl
0, 91 ± 2, 117 ± 9, 117 ± 2

OC(Cl)CBr < OC(Br)CCl < OCC(Cl)Br
0, 4 ± 1, 23 ± 1

CC(C)(F)C(=N)C(C)(F)CCl < CC(C)(F)C(C)(N)/C(F)=C/Cl < CC(C)(F)[C@@]1(N)C[C@@]1(F)CCl
0, 36 ± 3, 56 ± 3

OCC[SiH2]Br < OCC([SiH3])Br < OC([SiH3])CBr
0, 147 ± 2, 163 ± 2

C[C@@H]1CN=C(N)C[Si@H]1C < C[C@@H]1CNC(=N)C[Si@H]1C < CC(CN=C=N)[SiH](C)C < C=C[Si@H](C)C[C@H](N)N=C < C[C@@H]1C[N-]C([NH3+])=C[Si@H]1C
0, 4 ± 3, 70 ± 3, 148 ± 3, 187 ± 3

C[C@@H]1C[C@@]2(Cl)SCN=C2O1 < C=NC(=O)C(=S)CC(C)Cl < C/N=C(/Cl)C(=S)CC(C)=O < C=N[C@@]1(Cl)O[C@H](C)C=C1S < C=N[C@@]1(Cl)O[C@H](C)CC1=S < C=CCC(=S)C(O)(Cl)N=C < C/N=C(/Cl)OC(C)C=C=S < C[C@@H]1C=C2SN(C)[C@@]2(Cl)O1
0, 71 ± 3, 82 ± 3, 83 ± 3, 91 ± 3, 135 ± 3, 157 ± 3, 205 ± 3

CC(=O)C#C/C=C/CO < CC(=O)C#CC1CCO1 < C=C(O)C#CC1CCO1 < CC(O)=C=C=C1CCO1 < CC1=C=C=COCCO1
0, 56 ± 2, 98 ± 2, 109 ± 2, 136 ± 2

CCC1=CC=CC1=S < CCC(=C=S)C1C=C1 < CCC#CSC1C=C1
0, 246 ± 2, 301 ± 2